Isomers, calculated energies in eV (gas phase, no zero-point energy; best shapes found; machine-learned potential, ±0.03 eV)

COC(=N)N(C)CC(C)=O < COC1=NOC(C)CN1C < C/C=C/N(C)/C(=N\O)OC < C=CCN(C)/C(=N\O)OC < C/C=C\N(C)C(N=O)OC < C=CCN(C)C(N=O)OC
0.00, 1.56, 2.20, 2.36, 3.18, 3.30

---

O[C@H]1C[C@H]2CCN2S1 < CC1CCN1SC=O < O=CCC1CCN1S
0.00, 0.04, 0.39